Easiest reactions found, calculated (gas phase, electronic energies; products apart; closed-shell steps only; from a machine-learned potential)

CS(=O)(=O)CN(C=O)CCN

| product | barrier (kcal/mol) | reaction energy (kcal/mol) | kind |
|---|---|---|---|
| CS(=O)O.O=CN1CCNC1 | 46.3 ± 0.8 | +19.4 ± 0.8 |  |
| CS(=O)(O)=CN(C=O)CCN | 65.2 ± 0.8 | +43.0 ± 0.8 | [1,3] hydrogen shift |
| C=S(=O)(O)CN(C=O)CCN | 66.3 ± 0.8 | +41.8 ± 0.8 | [1,3] hydrogen shift |
| C=CN.CS(=O)(=O)C/N=C/O | 67.0 ± 0.8 | +28.2 ± 0.8 |  |
| C=S(C)(=O)O.NC/C=N/C=O | 99.7 ± 0.9 | +72.7 ± 0.8 |  |


O=CN(Cc1ccc(F)cc1)CC1CO1

| product | barrier (kcal/mol) | reaction energy (kcal/mol) | kind |
|---|---|---|---|
| O=CCCN(C=O)Cc1ccc(F)cc1 | 61.5 ± 2.3 | -20.8 ± 1.1 |  |
| CC(=O)CN(C=O)Cc1ccc(F)cc1 | 64.1 ± 2.3 | -27.7 ± 1.1 |  |
| O=CN(/C=C\CO)Cc1ccc(F)cc1 | 65.3 ± 1.1 | -10.6 ± 1.1 |  |
| C=C1C=CC(F)=C[C@@H]1O/C=N/C[C@@H]1CO1 | 72.2 ± 1.1 | +48.0 ± 1.1 | [3,3] sigmatropic shift |


CN(C)[C@@]1([C@@](C)(O)N=O)CN1

| product | barrier (kcal/mol) | reaction energy (kcal/mol) | kind |
|---|---|---|---|
| C/C(O)=N\O.CN(C)C1=NC1 | 36.0 ± 0.8 | +2.0 ± 0.8 |  |
| CN(C)C(=N)CC(C)(O)N=O | 54.4 ± 2.1 | -28.7 ± 0.8 |  |
| CC(=O)C1(N(C)C)CN1.N=O | 83.6 ± 2.2 | +17.5 ± 2.1 |  |
| CC(=O)N=O.CN(C)C1CN1 | 98.7 ± 0.8 | +20.1 ± 2.1 |  |


CC(=O)CCN(C=O)COC(C)=O

| product | barrier (kcal/mol) | reaction energy (kcal/mol) | kind |
|---|---|---|---|
| C=CC(C)=O.CC(=O)OC/N=C\O | 70.3 ± 0.9 | +32.9 ± 0.9 |  |
| C=C(O)CCN(C=O)COC(C)=O | 72.6 ± 0.9 | +12.6 ± 0.9 | [1,3] hydrogen shift |
| CC(=O)CCNCOC(C)=O.[C-]#[O+] | 87.7 ± 0.9 | +16.3 ± 0.9 | loss of carbon monoxide |
| CC(=O)CCN=C=O.COC(C)=O | 90.5 ± 0.9 | +13.4 ± 0.9 |  |
| C=NC=O.CC(=O)CCOC(C)=O | 103.7 ± 0.9 | +33.5 ± 0.9 |  |


C=C(CCl)C(C)(C)CC

| product | barrier (kcal/mol) | reaction energy (kcal/mol) | kind |
|---|---|---|---|
| C=C.CC(C)=C(C)CCl | 58.4 ± 0.6 | +22.9 ± 0.6 | loss of ethylene |
| CC[C@@]1(C)C[C@]1(C)CCl | 86.6 ± 2.1 | +2.7 ± 0.6 |  |


CN(C=O)CC#N

| product | barrier (kcal/mol) | reaction energy (kcal/mol) | kind |
|---|---|---|---|
| CN1[C@@H](O)[C@@H]1C#N | 70.7 ± 0.5 | +31.0 ± 0.5 |  |
| C/N=C/OCC#N | 71.8 ± 0.5 | +18.3 ± 0.5 | [1,3] shift of a group |
| CO/C=N/CC#N | 73.4 ± 0.6 | +15.9 ± 0.5 | [1,3] shift of a group |
| C=C=N.C=NC=O | 77.7 ± 0.5 | +52.1 ± 0.5 |  |
| C=C=N.CN=C=O | 86.8 ± 0.5 | +32.0 ± 0.5 |  |
| C=NCC#N.C=O | 89.4 ± 0.5 | +41.1 ± 0.5 | loss of formaldehyde |
| CN1C=C=NC1O | 106.5 ± 0.5 | +74.2 ± 0.5 |  |


N#CC1S/C1=C(/Cl)Br

| product | barrier (kcal/mol) | reaction energy (kcal/mol) | kind |
|---|---|---|---|
| N#CC(Cl)C1=C(Br)S1 | 56.4 ± 0.6 | +27.7 ± 0.6 |  |


CN(C)CN(C=O)CCF

| product | barrier (kcal/mol) | reaction energy (kcal/mol) | kind |
|---|---|---|---|
| C=CF.CN(C)C/N=C/O | 67.8 ± 0.7 | +33.5 ± 0.7 |  |
| C[N+](C)(CCF)C/N=C\[O-] | 75.9 ± 0.7 | +27.4 ± 0.7 | [1,3] shift of a group |
| C=NC.CN(C=O)CCF | 81.8 ± 2.1 | +17.0 ± 0.7 |  |
| CN(C)CNCCF.[C-]#[O+] | 85.6 ± 0.7 | +18.1 ± 0.7 | loss of carbon monoxide |
| C=CF.CN(C)CNC=O | 94.5 ± 0.7 | +20.0 ± 0.7 |  |
| CCF.CN(C)CN=C=O | 98.0 ± 0.7 | +7.3 ± 0.7 |  |


C[C@@H](CS)C(=O)[C@@H]1CO1

| product | barrier (kcal/mol) | reaction energy (kcal/mol) | kind |
|---|---|---|---|
| C/C=C(\O)C1CO1.C=S | 46.1 ± 0.6 | +36.2 ± 0.6 |  |
| CC(CS)C(=O)CC=O | 65.2 ± 2.1 | -19.1 ± 0.6 |  |
| CC(CS)/C(O)=C1/CO1 | 73.5 ± 0.6 | +24.2 ± 0.6 | [1,3] hydrogen shift |
| C/C=C/S.O=CC1CO1 | 80.1 ± 0.6 | +31.0 ± 0.6 |  |
| C=S.CCC(=O)C1CO1 | 86.6 ± 0.6 | +28.7 ± 0.6 |  |


C=NC1=C=CN=NC1

| product | barrier (kcal/mol) | reaction energy (kcal/mol) | kind |
|---|---|---|---|
| C=NC#C/C=N\N=C | 26.3 ± 0.6 | -5.6 ± 0.6 | ring opening |
| C=Nc1ccnnc1 | 44.9 ± 0.6 | -63.6 ± 0.6 |  |


COC(=O)CN(C=O)CS(C)=O

| product | barrier (kcal/mol) | reaction energy (kcal/mol) | kind |
|---|---|---|---|
| COC(=O)CN(C=O)[CH-][S+](C)O | 50.0 ± 0.9 | +24.1 ± 0.8 | [1,3] hydrogen shift |
| [CH2-][S+](O)CN(C=O)CC(=O)OC | 51.0 ± 0.8 | +29.1 ± 0.8 | [1,3] hydrogen shift |
| COC1(O)CN(C=O)[CH-][S+](C)O1 | 53.7 ± 0.8 | +44.2 ± 0.8 |  |
| [CH2-][S+]1CN(CC(=O)OC)C(O)O1 | 54.2 ± 0.8 | +33.9 ± 0.8 |  |
| CO/C(O)=C\N(C=O)CS(C)=O | 74.1 ± 0.8 | +27.9 ± 0.8 | [1,3] hydrogen shift |


O=CN(CCc1ccccc1)CB(O)O

| product | barrier (kcal/mol) | reaction energy (kcal/mol) | kind |
|---|---|---|---|
| C=Cc1ccccc1.O/C=N/CB(O)O | 72.9 ± 1.1 | +32.5 ± 1.1 |  |